Loss of carbon dioxide: 4 computed examples (gas phase, electronic energies; products apart; closed-shell steps only; ±0.5 kcal/mol)

(barrier, reaction energy; kcal/mol)
- C=CC(C#CCC)C(=O)O → C=CCC#CCC.O=C=O: 75, -9
- C=C(Cl)C(F)OC=O → C/C(Cl)=C/F.O=C=O: 57, -17
- C=CC(C#CCC)C(=O)O → C=CC=C=CCC.O=C=O: 41, -11
- C=C(Cl)C(F)OC=O → C/C(Cl)=C\F.O=C=O: 58, -17